Calculated start, saddle point and product (gas phase, electronic energies; from a machine-learned potential, ±0.6 kcal/mol)

C=C=C(NC=C)C(C)S → C=CN[C@@]1(C=C)S[C@@H]1C

20
reactant, positions in Å
C -2.0 -0.3 2.5
C -1.1 -0.2 1.5
C -0.3 -0.0 0.4
N -0.5 -0.8 -0.7
C 0.6 -1.3 -1.4
C 0.5 -2.4 -2.2
C 0.7 1.1 0.4
C 0.5 2.0 -0.8
S 0.9 2.1 1.9
H -2.9 0.2 2.5
H -1.8 -0.9 3.3
H -1.3 -1.4 -0.6
H 1.5 -0.7 -1.4
H -0.4 -3.0 -2.2
H 1.3 -2.7 -2.8
H 1.7 0.6 0.2
H -0.5 2.5 -0.6
H 0.4 1.5 -1.7
H 1.3 2.7 -0.9
H 1.1 1.0 2.7

20
transition state, 22.8 kcal/mol above the reactant
C -1.9 -0.3 2.2
C -0.7 -0.1 1.8
C -0.1 -0.0 0.6
N -0.3 -0.9 -0.4
C 0.5 -1.2 -1.5
C 0.3 -2.3 -2.3
C 1.0 1.0 0.4
C 0.6 2.0 -0.7
S 1.1 1.9 2.0
H -2.8 -0.2 1.6
H -2.2 -0.5 3.3
H -1.1 -1.5 -0.2
H 1.3 -0.6 -1.6
H -0.5 -2.9 -2.1
H 1.0 -2.5 -3.1
H 1.9 0.6 0.1
H -0.4 2.5 -0.4
H 0.4 1.5 -1.6
H 1.3 2.8 -0.8
H 0.2 0.6 2.5

20
product, -17.8 kcal/mol relative to the reactant
C -2.3 -0.5 1.1
C -1.3 0.3 1.2
C -0.0 0.1 0.4
N 0.1 -1.1 -0.3
C 1.2 -1.5 -1.0
C 1.6 -2.7 -1.2
C 0.6 1.3 -0.1
C -0.1 2.7 -0.1
S 1.5 0.8 1.3
H -2.4 -1.3 0.3
H -3.2 -0.4 1.7
H -0.3 -1.9 0.3
H 1.7 -0.7 -1.5
H 1.1 -3.6 -0.8
H 2.4 -2.9 -1.9
H 1.2 1.2 -1.1
H -0.6 2.8 0.9
H -0.9 2.7 -0.9
H 0.6 3.5 -0.3
H -1.3 1.0 1.9

Bond lengths, start to saddle to product (Å; atoms in order): S9–H20 1.34, 1.67, 2.85; C2–H20 2.77, 1.31, 1.08; C3–S9 2.79, 2.67, 1.90


C=NOC(=O)CCc1ccccc1 → C=NO[C@]1(O)CC=C2C=CC=C[C@H]21

24
reactant, positions in Å
C 1.1 -1.2 1.2
C -0.3 -0.9 1.8
O -1.3 -1.5 1.6
O -0.2 0.2 2.6
N -1.4 0.5 3.3
C -1.2 1.6 4.0
C 1.0 -1.6 -0.2
C 0.4 -0.6 -1.2
C 0.4 0.8 -0.9
C -0.1 1.7 -1.8
C -0.5 1.3 -3.1
C -0.4 -0.0 -3.4
C 0.0 -1.0 -2.5
H 1.5 -2.0 1.8
H 1.7 -0.3 1.3
H -0.3 2.2 4.0
H -2.1 1.9 4.5
H 0.3 -2.5 -0.3
H 2.0 -1.9 -0.6
H 0.7 1.1 0.1
H -0.1 2.8 -1.5
H -0.8 2.0 -3.8
H -0.8 -0.4 -4.4
H 0.1 -2.0 -2.7

24
transition state, 78.5 kcal/mol above the reactant
C 1.4 -1.2 1.2
C 0.0 -0.6 1.5
O -1.0 -1.2 1.2
O -0.1 0.3 2.5
N -1.4 0.6 2.9
C -1.6 1.8 2.9
C 1.2 -1.7 -0.2
C 0.8 -0.7 -1.0
C 0.6 0.6 -0.5
C -0.2 1.5 -1.2
C -0.7 1.2 -2.5
C -0.4 -0.0 -3.1
C 0.4 -1.0 -2.4
H 1.5 -2.1 2.0
H 2.1 -0.5 1.4
H -0.8 2.5 2.7
H -2.5 2.2 3.3
H -0.7 -1.8 0.4
H 1.6 -2.7 -0.5
H 1.2 1.0 0.3
H -0.4 2.5 -0.8
H -1.3 1.9 -3.0
H -0.7 -0.2 -4.1
H 0.6 -1.9 -2.9

24
product, 30.0 kcal/mol relative to the reactant
C 1.3 -1.2 1.2
C 0.1 -0.3 1.1
O -1.0 -0.9 1.4
O 0.4 0.8 2.1
N -0.7 1.7 2.0
C -0.5 2.6 2.9
C 1.5 -1.7 -0.2
C 0.8 -1.0 -1.1
C 0.2 0.2 -0.4
C -1.1 0.7 -1.0
C -1.3 0.3 -2.3
C -0.4 -0.5 -3.1
C 0.6 -1.1 -2.5
H 1.1 -2.0 1.9
H 2.2 -0.7 1.6
H 0.3 2.6 3.6
H -1.3 3.4 2.9
H -1.8 -0.4 1.2
H 2.0 -2.6 -0.4
H 0.9 1.1 -0.4
H -1.7 1.3 -0.5
H -2.2 0.7 -2.8
H -0.7 -0.7 -4.1
H 1.2 -1.8 -3.0

Changing bonds at start, saddle and product (Å; atoms numbered as listed): C7–H18 1.09, 1.99, 3.75; C2–C9 3.23, 2.42, 1.55; O3–H18 2.66, 1.01, 0.96


C=C=C(C)C(N)(S)CC → C=C=C(C)C([NH3+])([S-])CC ([1,3] hydrogen shift)

22
reactant, positions in Å
C 2.9 0.7 -1.5
C 2.0 0.2 -0.8
C 1.1 -0.4 -0.0
C 1.3 -1.8 0.5
C -0.2 0.3 0.3
N -0.3 1.7 -0.3
S -0.1 0.6 2.2
C -1.4 -0.5 -0.1
C -2.7 0.1 0.2
H 3.7 1.3 -1.0
H 2.9 0.6 -2.6
H 1.1 -1.9 1.6
H 0.6 -2.5 0.0
H 2.3 -2.2 0.3
H -0.2 1.6 -1.3
H 0.5 2.2 0.0
H -1.2 1.3 2.2
H -1.3 -1.5 0.4
H -1.3 -0.6 -1.2
H -2.8 1.1 -0.2
H -3.5 -0.5 -0.2
H -2.9 0.1 1.3

22
transition state, 28.3 kcal/mol above the reactant
C 2.8 0.9 -1.3
C 2.0 0.2 -0.6
C 1.1 -0.4 0.1
C 1.4 -1.8 0.7
C -0.2 0.2 0.4
N -0.3 1.6 0.1
S -0.5 0.4 2.3
C -1.3 -0.6 -0.3
C -2.8 -0.1 -0.0
H 3.6 1.6 -0.8
H 2.9 0.9 -2.4
H 1.3 -1.8 1.7
H 0.8 -2.5 0.2
H 2.5 -2.1 0.5
H -1.0 1.9 -0.6
H 0.6 2.0 -0.3
H -0.5 1.8 1.3
H -1.3 -1.6 0.1
H -1.1 -0.6 -1.3
H -2.9 0.9 -0.4
H -3.5 -0.7 -0.5
H -3.0 -0.0 1.0

22
product, 17.1 kcal/mol relative to the reactant
C 2.8 1.1 -1.1
C 2.0 0.3 -0.5
C 1.1 -0.4 0.2
C 1.5 -1.8 0.8
C -0.3 0.1 0.5
N -0.3 1.6 0.1
S -0.7 0.2 2.3
C -1.3 -0.7 -0.3
C -2.7 -0.2 -0.2
H 3.5 1.8 -0.6
H 2.9 1.0 -2.2
H 1.3 -1.8 1.8
H 0.9 -2.5 0.3
H 2.5 -2.0 0.6
H -1.2 1.9 0.3
H -0.1 1.7 -0.9
H 0.3 2.1 0.7
H -1.2 -1.7 -0.0
H -1.0 -0.6 -1.4
H -2.9 0.8 -0.6
H -3.4 -0.8 -0.8
H -3.0 -0.2 0.9

Changing bonds at start, saddle and product (Å; atoms numbered as listed): S7–H17 1.34, 1.66, 2.65; N6–H17 2.67, 1.28, 1.02